Calculated reaction path (electronic energies, gas phase; ±2 kJ/mol)

CC1OCC2=C1C2=O → CC1OC=C2C(O)=C21 ([1,5] hydrogen shift)

Start (Å)
C 1.11 0.27 -1.38
C -0.32 0.33 -0.89
O -0.86 -0.99 -0.67
C -0.88 -1.34 0.71
C -0.74 -0.01 1.39
C -0.03 1.16 1.84
C -0.44 0.94 0.48
O 0.53 1.78 2.68
H 1.16 -0.32 -2.29
H 1.48 1.27 -1.59
H 1.76 -0.19 -0.64
H -0.96 0.82 -1.62
H -0.04 -1.99 0.98
H -1.81 -1.85 0.93

Saddle point (Å), 378 kJ/mol above the start
C 1.07 0.40 -1.25
C -0.41 0.32 -0.94
O -0.81 -1.05 -0.64
C -0.91 -1.22 0.74
C -1.36 0.05 1.29
C -0.23 0.92 1.58
C -0.83 0.99 0.35
O 0.87 0.42 2.00
H 1.30 -0.21 -2.12
H 1.34 1.44 -1.47
H 1.67 0.07 -0.41
H -1.01 0.64 -1.79
H 0.46 -0.67 1.55
H -1.20 -2.21 1.03

Product (Å), +145 kJ/mol from the start
C 0.93 -0.03 -1.72
C -0.36 0.31 -0.99
O -1.17 -0.88 -0.85
C -1.08 -1.32 0.49
C -0.50 -0.47 1.32
C 0.09 0.77 1.67
C -0.10 0.77 0.39
O 0.55 1.44 2.72
H 0.69 -0.47 -2.69
H 1.53 0.87 -1.87
H 1.50 -0.75 -1.14
H -0.95 1.03 -1.56
H 0.37 0.91 3.50
H -1.52 -2.28 0.66

Changing bonds at start, saddle and product (Å; atoms numbered as listed): C4–H13 1.09, 1.68, 4.02; O8–H13 4.18, 1.25, 0.96


C#CC1CBOC1 → B=O.C#CC(=C)C

Start (Å)
B 0.07 -1.66 -0.51
C -0.79 -0.88 0.55
C -0.43 0.58 0.19
C 0.70 1.05 1.00
C 1.65 1.41 1.65
O 0.47 -0.83 -1.50
C -0.05 0.49 -1.29
H 0.37 -2.81 -0.57
H -1.85 -1.06 0.34
H -0.62 -1.12 1.59
H -1.26 1.27 0.33
H 2.48 1.73 2.23
H -0.92 0.62 -1.93
H 0.72 1.21 -1.58

Saddle point (Å), 311 kJ/mol above the start
B 0.48 -1.70 -0.68
C -0.48 -1.05 0.61
C -0.32 0.34 0.26
C 0.66 1.15 0.92
C 1.48 1.81 1.50
O 0.48 -1.05 -1.78
C -0.73 0.69 -1.05
H 1.00 -2.74 -0.40
H -1.45 -1.46 0.34
H -0.20 -1.31 1.62
H -1.39 1.13 0.04
H 2.22 2.39 2.00
H -1.50 0.11 -1.52
H -0.33 1.57 -1.54

Product (Å), +49 kJ/mol from the start
B 1.71 -1.30 -1.28
C -1.09 -0.97 1.05
C -0.62 0.14 0.46
C 0.61 0.73 0.91
C 1.64 1.25 1.25
O 1.21 -0.90 -2.30
C -1.30 0.81 -0.69
H 2.20 -1.72 -0.31
H -2.01 -1.42 0.71
H -0.57 -1.43 1.88
H -1.51 1.86 -0.45
H 2.55 1.71 1.56
H -2.24 0.31 -0.92
H -0.66 0.78 -1.57

Bond lengths, start to saddle to product (Å; atoms in order): B1–C2 1.58, 1.73, 3.66; C3–H11 1.09, 1.34, 2.14; O6–C7 1.44, 2.23, 3.45; C7–H11 2.17, 1.35, 1.09


C[C@](O)(F)[C@@H](CN)PN → CC(=O)C(CN)PN.F (loss of hydrogen fluoride)

Start (Å)
C 1.80 0.54 0.53
C 0.39 0.42 1.08
O -0.03 1.60 1.68
F 0.45 -0.56 2.08
C -0.69 0.04 0.07
C -0.55 0.83 -1.25
N -1.72 0.82 -2.10
P -0.93 -1.76 -0.27
N 0.66 -2.37 -0.29
H 1.86 1.38 -0.16
H 2.48 0.71 1.36
H 2.08 -0.37 0.01
H 0.69 1.94 2.22
H -1.64 0.34 0.54
H 0.29 0.43 -1.82
H -0.31 1.87 -1.01
H -2.50 1.26 -1.63
H -2.00 -0.14 -2.30
H -1.37 -2.10 1.03
H 1.13 -2.47 0.59
H 0.77 -3.20 -0.86

Saddle point (Å), 139 kJ/mol above the start
C 1.67 0.86 0.55
C 0.26 0.61 0.95
O -0.19 1.00 2.11
F 1.06 -0.96 2.15
C -0.74 0.29 -0.06
C -0.43 0.72 -1.50
N -1.54 0.58 -2.43
P -1.02 -1.59 -0.03
N 0.53 -2.20 -0.09
H 1.67 1.78 -0.04
H 2.31 0.96 1.42
H 2.02 0.05 -0.08
H 0.44 0.53 2.72
H -1.70 0.68 0.28
H 0.41 0.13 -1.88
H -0.12 1.76 -1.51
H -2.31 1.16 -2.15
H -1.88 -0.38 -2.43
H -1.32 -1.62 1.35
H 1.06 -2.10 0.78
H 0.65 -3.05 -0.61

Product (Å), -13 kJ/mol from the start
C 1.66 0.94 0.37
C 0.26 0.71 0.85
O -0.01 0.73 2.05
F 1.52 -1.16 2.98
C -0.80 0.36 -0.15
C -0.53 0.79 -1.60
N -1.65 0.63 -2.50
P -1.09 -1.49 -0.06
N 0.49 -2.10 0.11
H 1.69 1.84 -0.25
H 2.34 1.04 1.21
H 1.97 0.10 -0.26
H 1.02 -0.37 2.86
H -1.74 0.78 0.21
H 0.31 0.23 -2.00
H -0.24 1.84 -1.62
H -2.43 1.20 -2.21
H -1.98 -0.33 -2.49
H -1.54 -1.47 1.28
H 0.94 -2.05 1.02
H 0.64 -2.99 -0.33

Bond lengths, start to saddle to product (Å; atoms in order): C2–F4 1.41, 2.13, 3.09; O3–H13 0.96, 0.99, 1.71; F4–H13 2.52, 1.71, 0.94